Lowest calculated barriers found (gas phase, no zero-point energy; reactants and products apart; closed-shell steps only; machine-learned potential)

reaction, barrier, reaction energy (kcal/mol)
CCNC(C)C(C)C>>C=CC(C)C.CCN  69 ± 1  +19 ± 1
CCNC(C)C(C)C>>C.CC/N=C/C(C)C  84 ± 2  +11 ± 1
CCNC(C)C(C)C>>C.CCNC=C(C)C  86 ± 2  +15 ± 1
CCNC(C)C(C)C>>C/C=N/CC.CCC  103 ± 1  +15 ± 1
CCOC(=S)C1C(=O)OC1=O>>CCOC(=S)C=C=O.O=C=O  29 ± 1  -9 ± 1
CCOC(=S)C1C(=O)OC1=O>>CCOC1=CC(=O)S1.O=C=O  34 ± 1  -3 ± 1
CCOC(=S)C1C(=O)OC1=O>>C=C.O=C(S)C1C(=O)OC1=O  46 ± 1  +20 ± 1
CCOC(=S)C1C(=O)OC1=O>>C=C.O=C1OC(=O)C1C(O)=S  64 ± 1  +21 ± 1
CCOC(=S)C1C(=O)OC1=O>>CCOC(=S)C(=C=O)C(=O)O  92 ± 1  -3 ± 1
C/C=C(\Cl)[C@@H]1PC[C@H]1N>>CC/C(Cl)=C/PCC=N  51 ± 1  +1 ± 1
C/C=C(\Cl)[C@@H]1PC[C@H]1N>>C/C=C(Cl)/C=C/N.C=P  55 ± 2  +27 ± 1
C/C=C(\Cl)[C@@H]1PC[C@H]1N>>CC[C@@]1(Cl)[C@H]2[C@H](N)CP21  60 ± 2  +1 ± 1
C/C=C(\Cl)[C@@H]1PC[C@H]1N>>C/C=C(\Cl)C=P.C=CN  67 ± 2  +26 ± 1
CC/C(F)=N\C.OC/N=C\[SiH3]>>CCC(F)(NC)N(C=[SiH2])CO  35 ± 1  0 ± 1
CC/C(F)=N\C.OC/N=C\[SiH3]>>C/C=C(/F)N(C)C([SiH3])NCO  39 ± 1  -6 ± 1
CC/C(F)=N\C.OC/N=C\[SiH3]>>C=N[C@@H]([SiH3])N(C)[C@@](O)(F)CC  41 ± 1  -18 ± 1
CC/C(F)=N\C.OC/N=C\[SiH3]>>CCC(F)(NC)OC/N=C\[SiH3]  42 ± 1  -17 ± 1